Computed reactant, transition state and product (gas phase, no zero-point energy; ±0.5 kcal/mol)

O=C(CBr)C(O)CCl → O[C@]1(CBr)O[C@@H]1CCl

Start (Å)
C -0.18 0.29 0.79
O -1.30 0.82 1.43
C -0.64 -0.65 -0.32
O -1.74 -0.51 -0.80
C 0.19 -1.84 -0.75
C 0.73 1.41 0.30
Cl 0.01 2.30 -1.06
Br 2.06 -1.46 -1.09
H 0.39 -0.29 1.52
H -2.00 0.88 0.76
H -0.23 -2.25 -1.67
H 0.17 -2.58 0.04
H 0.86 2.12 1.11
H 1.70 1.04 -0.03

Saddle point (Å), 52.0 kcal/mol above the start
C -0.04 0.31 0.82
O -1.27 0.48 1.36
C -0.50 -0.59 -0.29
O -1.54 -0.24 -0.95
C 0.05 -1.93 -0.58
C 0.71 1.57 0.42
Cl -0.18 2.57 -0.77
Br 1.89 -1.71 -1.14
H 0.67 -0.27 1.44
H -1.87 0.52 -0.37
H -0.50 -2.44 -1.36
H 0.06 -2.51 0.34
H 0.83 2.18 1.31
H 1.68 1.35 -0.02

Product (Å), +16.3 kcal/mol from the start
C 0.20 0.28 0.74
O -1.15 -0.21 0.89
C -0.42 -0.57 -0.29
O -0.89 -0.14 -1.49
C -0.04 -2.02 -0.35
C 0.44 1.76 0.68
Cl -0.75 2.69 -0.28
Br 1.63 -2.24 -1.31
H 0.92 -0.19 1.40
H -1.06 0.81 -1.44
H -0.80 -2.58 -0.89
H 0.10 -2.42 0.64
H 0.40 2.18 1.68
H 1.42 1.95 0.24

Bond lengths, start to saddle to product (Å; atoms in order): O2–H10 0.97, 1.83, 2.55; O2–C3 2.38, 2.12, 1.43; O4–H10 2.10, 1.01, 0.96


C/C(P)=C\N(C)C → C[C@H]1P[C@H]1N(C)C

Start (Å)
C 1.82 -0.83 0.05
C 1.20 0.54 -0.02
P 2.20 2.01 -0.38
C -0.11 0.77 0.21
N -1.08 -0.21 0.44
C -2.34 0.34 0.91
C -1.29 -1.16 -0.64
H 2.80 -0.77 0.52
H 1.97 -1.25 -0.95
H 1.20 -1.51 0.63
H 3.34 1.67 0.38
H 2.79 1.58 -1.59
H -0.46 1.80 0.24
H -2.17 1.00 1.75
H -2.87 0.90 0.12
H -2.99 -0.47 1.24
H -0.34 -1.55 -1.00
H -1.81 -0.69 -1.49
H -1.89 -1.99 -0.28

Saddle point (Å), 46.4 kcal/mol above the start
C 1.77 -0.98 -0.38
C 1.29 0.44 -0.23
P 2.22 1.83 -1.17
C 0.06 0.79 0.28
N -1.01 -0.04 0.49
C -2.14 0.54 1.19
C -1.41 -0.99 -0.54
H 2.84 -1.02 -0.19
H 1.61 -1.34 -1.39
H 1.27 -1.65 0.33
H 2.00 1.24 0.38
H 3.48 1.23 -0.92
H -0.08 1.82 0.58
H -1.79 1.15 2.01
H -2.77 1.15 0.53
H -2.76 -0.26 1.60
H -0.55 -1.37 -1.07
H -2.08 -0.51 -1.27
H -1.94 -1.82 -0.08

Product (Å), +4.1 kcal/mol from the start
C 1.89 -1.30 -0.32
C 1.62 0.09 0.19
P 1.08 1.40 -1.05
C 0.29 0.64 0.54
N -0.96 -0.04 0.55
C -2.04 0.92 0.70
C -1.24 -0.91 -0.59
H 2.96 -1.41 -0.52
H 1.37 -1.52 -1.25
H 1.61 -2.06 0.42
H 2.39 0.44 0.87
H 1.63 2.51 -0.38
H 0.33 1.34 1.36
H -1.86 1.53 1.59
H -2.12 1.59 -0.16
H -2.98 0.39 0.83
H -0.58 -1.77 -0.60
H -1.14 -0.37 -1.55
H -2.26 -1.27 -0.50

Bond lengths, start to saddle to product (Å; atoms in order): P3–H11 1.42, 1.67, 2.52; C2–H11 2.45, 1.23, 1.08; P3–C4 2.68, 2.80, 1.92